Substitution at carbon, calculated (gas phase, no zero-point energy; relative to the pair in contact; products in contact; closed-shell steps only; from a machine-learned potential)

(barrier, reaction energy; kcal/mol)
- CC#CC(C)=N.[F-] → CC(=N)F.[C-]#CC: 40 ± 1, 19 ± 1
- N=CCC(N)=O.[N-]=[N+]=[N-] → C=C(N)[O-].[N-]=[N+]=NC=N: 59 ± 1, 47 ± 1
- N=CCc1ccc(F)cc1.[Br-] → C=C[NH-].Fc1ccc(Br)cc1: 78 ± 1, 68 ± 1
- C=C[O-].CC(=N)[N+](=O)[O-] → C=COC(C)=N.O=N[O-]: 37 ± 1, -13 ± 1
- CC(=N)P(C)C.[N-]=[N+]=[N-] → C/P=C(/C)[NH-].CN=[N+]=[N-]: 49 ± 1, 31 ± 1
- COCC=N.[Cl-] → C[O-].N=CCCl: 41 ± 1, 34 ± 1
- COCC(C)=N.[Cl-] → CC(=N)CCl.C[O-]: 50 ± 1, 41 ± 1
- CC(=N)NC(C)=O.[Br-] → CC(=N)Br.CC(=N)[O-]: 66 ± 1, 46 ± 1
- N=CCOc1ccccc1.[F-] → Fc1ccccc1.N=CC[O-]: 27 ± 1, 16 ± 1
- CC(=N)P(C)C.[N-]=[N+]=[N-] → C/P=C(\C)[NH-].CN=[N+]=[N-]: 49 ± 1, 32 ± 1
- N=CCOC(F)(F)F.[Cl-] → N=CCCl.[O-]C(F)(F)F: 17 ± 1, -3 ± 1
- CC(=N)CC#N.[Br-] → CC(=N)Br.[CH2-]C#N: 66 ± 1, 55 ± 1
- C[S-].N=CCOC(F)(F)F → CSCC=N.[O-]C(F)(F)F: 13 ± 1, -32 ± 1
- C=C[O-].CS(=O)CC=N → C=COCC=N.CS[O-]: 55 ± 2, 10 ± 1
- CSC(C)=N.[Br-] → CC(=N)Br.C[S-]: 58 ± 1, 42 ± 1
- CC(=O)[O-].N=CCC(F)(F)F → CC(=O)OCC=N.F[C-](F)F: 59 ± 1, 49 ± 1
- C=C[O-].CSCC=N → C=COCC=N.C[S-]: 31 ± 1, 7 ± 1
- COCC=N.[Br-] → CBr.N=CC[O-]: 42 ± 1, 39 ± 1
- C=CCBr.C=[N+]([O-])[O-] → C=CCC[N+](=O)[O-].[Br-]: 9 ± 1, -46 ± 1
- CC(=N)OC(F)(F)F.[F-] → CC(=N)[O-].FC(F)(F)F: 37 ± 1, -4 ± 1
- CC(=N)c1ccc(C#N)cc1.[F-] → CF.N#Cc1ccc([C-]=N)cc1: 98 ± 1, 50 ± 1
- CS(=O)CC=N.[Cl-] → CCl.N=CCS[O-]: 38 ± 1, 26 ± 1
- CC(=N)OC(C)=O.[Cl-] → CC(=O)O[C-]=N.CCl: 105 ± 1, 64 ± 1
- COC(=O)C(C)=N.[Br-] → CC(=N)Br.CO[C-]=O: 73 ± 1, 69 ± 1